Easiest reactions found, calculated (gas phase, no zero-point energy; reactants and products apart; machine-learned potential, ±2 kJ/mol)

product, reaction energy, barrier (kJ/mol)

# C=C=CSC.Oc1ccccc1
C=C1[C@@H]2C=C[C@@](O)(C=C2)[C@H]1SC	-36	135  ([4+2] cycloaddition)

# CCB(C)C=O.CN(C)P
C=O.CCB(C)PN(C)C	-21	104

# CSC(O)CCCl
CS.O=CCCCl	66	210  (loss of methanethiol)
C=CC(O)SC.Cl	82	266  (loss of hydrogen chloride)
CS/C=C\CCl.O	63	286  (loss of water)